Calculated reactions, lowest barriers found (gas phase, no zero-point energy; products apart; closed-shell steps only)

From C/C=C(/CC)C(CC)OC
1. C=C.CCC(=COC)CC; barrier 2.67 ± 0.02 eV, ΔE = 1.14 ± 0.02 eV  (loss of ethylene)
2. C=C/C(=C/CC)CC.CO; barrier 2.81 ± 0.02 eV, ΔE = 0.66 ± 0.02 eV  (loss of methanol)
3. C/C=C/CC.C/C=C/OC; barrier 4.86 ± 0.02 eV, ΔE = 0.95 ± 0.02 eV

---

From CN/C(C)=C(\N)O
1. CNC(C)=C=O.N; barrier 1.89 ± 0.02 eV, ΔE = 0.90 ± 0.02 eV  (loss of ammonia)
2. CNC(C)C(N)=O; barrier 2.06 ± 0.02 eV, ΔE = -1.09 ± 0.02 eV  ([1,3] hydrogen shift)
3. CNC(C)=C=N.O; barrier 2.90 ± 0.02 eV, ΔE = 1.13 ± 0.02 eV  (loss of water)

---

From CCC(C)(COP)N(C)SC
1. C=S.CCC(C)(COP)NC; barrier 2.30 ± 0.03 eV, ΔE = 0.81 ± 0.03 eV
2. C/C=C(/C)COP.CNSC; barrier 3.23 ± 0.03 eV, ΔE = 0.79 ± 0.03 eV
3. CCC(C)(C=O)N(C)SC.P; barrier 3.49 ± 0.03 eV, ΔE = 0.78 ± 0.03 eV
4. C.CSN(C)C1(C)COPC1; barrier 4.60 ± 0.09 eV, ΔE = -0.17 ± 0.03 eV  (loss of methane)
5. CC[C@H](OP)[C@H](C)N(C)SC; barrier 5.20 ± 0.03 eV, ΔE = -0.09 ± 0.03 eV

---

From O=NCSC1=NC(S)CCC1
1. S[C@H]1CCC[C@]2(N1)ON=CS2; barrier 0.78 ± 0.03 eV, ΔE = -1.07 ± 0.03 eV
2. O=NCSC1=[NH+]C([S-])CCC1; barrier 1.51 ± 0.03 eV, ΔE = 0.98 ± 0.03 eV  ([1,3] hydrogen shift)
3. C=NON1C(=S)CCCC1S; barrier 2.37 ± 0.04 eV, ΔE = 0.92 ± 0.03 eV  ([3,3] sigmatropic shift)
4. O=NCSC1=NC=CCC1.S; barrier 2.80 ± 0.09 eV, ΔE = 0.83 ± 0.03 eV  (loss of hydrogen sulfide)
5. S[C@H]1CCC[C@@H]2SC=NON12; barrier 3.29 ± 0.04 eV, ΔE = 0.52 ± 0.03 eV

---

From CC/C(=C\O)N=N
1. CCC1=NNC1O; barrier 1.37 ± 0.02 eV, ΔE = 0.23 ± 0.02 eV  (ring closure (ring of 4))
2. C.C=C(C=O)N=N; barrier 2.96 ± 0.02 eV, ΔE = 0.77 ± 0.02 eV  (loss of methane)

---

From C=C(N)CSCF
1. C=C(C)N.FC=S; barrier 1.80 ± 0.02 eV, ΔE = 0.80 ± 0.02 eV
2. C=C1CSCN1.F; barrier 2.50 ± 0.02 eV, ΔE = 0.13 ± 0.02 eV  (loss of hydrogen fluoride)
3. CC(=N)CSCF; barrier 2.92 ± 0.02 eV, ΔE = -0.11 ± 0.02 eV  ([1,3] hydrogen shift)
4. C=C(N)CF.C=S; barrier 3.24 ± 0.02 eV, ΔE = 1.20 ± 0.02 eV
5. NC1(F)CCSC1; barrier 3.73 ± 0.02 eV, ΔE = -1.01 ± 0.02 eV